Calculated reactions, lowest barriers found (electronic energies, gas phase; reactants and products apart; closed-shell steps only; from a machine-learned potential)

reaction, barrier, reaction energy (kcal/mol)
ClC1CO1.O >> OCC(O)Cl  51.5 ± 0.4  -29.5 ± 0.3
CC(C)=CSS.S=C1C=CPC1 >> CC(C)[C@H](SS)[C@H]1C=PCC1=S  16.2 ± 0.9  -17.9 ± 0.8
CC(C)=CSS.S=C1C=CPC1 >> CC(C)(CSS)C1C=PCC1=S  23.1 ± 0.8  -16.4 ± 0.8
CC(C)=CSS.S=C1C=CPC1 >> CC(C)=CSSC1(S)C=CPC1  29.8 ± 2.2  -15.5 ± 0.8
CC(C)=CSS.S=C1C=CPC1 >> CC1(C)[C@H](SS)SC2=C[C@@H]1PC2  35.1 ± 0.8  +14.0 ± 0.9
CC(C)=CSS.S=C1C=CPC1 >> CC(C)=CSSC1CC(=S)CP1  48.9 ± 0.9  -19.5 ± 0.8
CC(C)=CSS.S=C1C=CPC1 >> CC(C)(CSS)P1C=CC(=S)C1  53.4 ± 0.8  -24.4 ± 0.8
NC1=C(CS)C1.O=C=C1SCS1 >> C=S.[NH2+]=C1CC1(CS)SC#C[O-]  29.8 ± 0.8  +19.7 ± 0.8
CS(=O)(=O)C1CO1.S >> CS(=O)(=O)C(S)CO  52.0 ± 0.6  -33.5 ± 0.6
CS(=O)(=O)C1CO1.S >> CS(=O)(O)(S)C1CO1  55.3 ± 0.6  +46.7 ± 0.6
CS(=O)(=O)C1CO1.S >> CS(=O)C1CO1.OS  78.6 ± 0.6  +28.6 ± 0.6
CS(=O)(=O)C1CO1.S >> CS.O=S(O)C1CO1  79.5 ± 0.6  +7.9 ± 0.6
C=CN(C)C(C)C(C)(C)C=O >> C/C=N\C.C=CC(C)(C)C=O  57.9 ± 0.8  +17.9 ± 0.8
C=CN(C)C(C)C(C)(C)C=O >> C=CN(C)CC.CC(C)=C=O  59.0 ± 0.8  +23.3 ± 0.8
C=CN(C)C(C)C(C)(C)C=O >> C/N=C(\C)C(C)(C)C=O.C=C  79.7 ± 2.1  +15.4 ± 0.8
C=CN(C)C(C)C(C)(C)C=O >> C=CN(C)C(C)C(=C)C.C=O  82.0 ± 0.8  +29.3 ± 0.8
C=CN(C)C(C)C(C)(C)C=O >> CN1CCCC1C(C)(C)C=O  111.4 ± 0.8  -14.0 ± 0.8
C=P.Fc1ccc(C2CO2)cc1 >> FC1=C[C@H]2PC[C@@H]1C=C2[C@H]1CO1  19.0 ± 0.9  -6.5 ± 0.8
C=P.Fc1ccc(C2CO2)cc1 >> FC1=C[C@H]2PC[C@@H]1C=C2[C@@H]1CO1  19.2 ± 0.9  -6.5 ± 0.8
C=P.Fc1ccc(C2CO2)cc1 >> F[C@@]12C=C[C@@]([C@H]3CO3)(C=C1)PC2  19.2 ± 0.9  -7.7 ± 0.9
C=P.Fc1ccc(C2CO2)cc1 >> F[C@@]12C=C[C@@]([C@H]3CO3)(C=C1)CP2  21.1 ± 0.9  -4.0 ± 0.9
C=P.Fc1ccc(C2CO2)cc1 >> C=P[C@H]1C=C(F)C=C[C@@H]1[C@@H]1CO1  52.2 ± 0.9  +9.1 ± 0.8
C=P.Fc1ccc(C2CO2)cc1 >> FC1=C=CC([C@H]2CO2)=C[C@@H]1CP  82.3 ± 0.9  +50.6 ± 0.9
CP(C)C1CO1.O >> C.CP(O)C1CO1  71.3 ± 0.5  -10.6 ± 0.5
C=CC=C.OCCC1CO1 >> C/C=C\C[C@H](CO)[C@H]1CO1  55.0 ± 2.0  -21.1 ± 0.4
C=CC=C.OCCC1CO1 >> C/C=C\C[C@H]1O[C@@H]1CCO  58.0 ± 0.4  -25.2 ± 0.4
C=CC=C.OCCC1CO1 >> C/C=C/COCCC1CO1  71.3 ± 0.4  -12.3 ± 0.4
C=CC=C.OCCC1CO1 >> C=CCC[C@H](O)C[C@H]1CO1  88.3 ± 0.5  -23.4 ± 0.4
BC.FC1CO1 >> CB[C@H]1O[C@@H]1F.[H][H]  21.9 ± 0.4  -0.7 ± 0.4
BC.FC1CO1 >> CBC(F)OC  27.6 ± 0.4  -34.1 ± 0.4
BC.FC1CO1 >> B[C@H]1O[C@@H]1F.C  29.1 ± 0.4  -3.4 ± 0.4
BC.FC1CO1 >> CBCOCF  29.8 ± 0.4  -38.4 ± 0.4
BC.FC1CO1 >> BC1(F)CO1.C  33.2 ± 0.4  -1.7 ± 0.4
BC.FC1CO1 >> C1CO1.CBF  37.0 ± 0.4  -50.2 ± 0.4
NC1CSCO1 >> C=O.NC1CS1  50.0 ± 0.4  +30.5 ± 0.4
NC1CSCO1 >> [NH3+]C1[CH-]SCO1  67.2 ± 0.4  +56.9 ± 0.4
NC1CSCO1 >> COC(N)C=S  74.6 ± 2.0  +20.9 ± 0.4
NC1CSCO1 >> CSCOC=N  94.9 ± 0.4  +8.6 ± 0.4
CC(=C=O)/C=C\Br >> CC1=CC(Br)C1=O  33.4 ± 0.5  -3.0 ± 0.5
CC(=C=O)/C=C\Br >> C=C=C(C)C(=O)Br  63.9 ± 0.5  -0.4 ± 0.5
C=CC=C.COC(=O)C1CO1 >> CO[C@]1([C@@H]2CO2)CC=CCO1  38.1 ± 0.4  -8.7 ± 0.5
C=CC=C.COC(=O)C1CO1 >> C/C=C\CC1(C(=O)OC)CO1  54.6 ± 0.5  -25.2 ± 0.4
C=CC=C.COC(=O)C1CO1 >> C=CC(C)O/C(OC)=C1\CO1  56.5 ± 0.4  +27.4 ± 0.5
C=CC=C.COC(=O)C1CO1 >> C=C[C@H](C)[C@H]1O[C@@H]1C(=O)OC  61.3 ± 2.0  -25.1 ± 0.4
C=CC=C.COC(=O)C1CO1 >> C=CCC.COC(=O)C1[C]O1  71.7 ± 0.4  +36.6 ± 0.4